Calculated reactions, lowest barriers found (electronic energies, gas phase; relative to separate molecules; ±4 kJ/mol)

reaction, barrier, reaction energy (kJ/mol)
C=C/N=C(\F)Br.[C]1N=CC=CO1>>C=CN1[C@](F)(Br)[C@]12N=CC=CO2  6  -169